Computed activation energies (electronic energies, gas phase; machine-learned potential, ±3 kJ/mol)

{
  "reactant": "C/C(O)=C(/C)CONS",
  "reactions_kj_mol": [
    {
      "product": "C=C(C)C(C)(O)[NH+]([O-])S",
      "barrier": 143,
      "type": "[2,3] sigmatropic shift"
    },
    {
      "product": "C/C(O)=C(/C)CO.N=S",
      "barrier": 154
    },
    {
      "product": "C[C@H]1CONS[C@]1(C)O",
      "barrier": 193
    },
    {
      "product": "C[C@H](O)[C@]1(C)CON1S",
      "barrier": 335
    }
  ]
}